N=C=NCc1ccccc1 with 5 partners: lowest calculated barriers found (electronic energies, gas phase; relative to separate molecules; from a machine-learned potential, ±1 kcal/mol)

hydrogen chloride: N=C(Cl)NCc1ccccc1, barrier 15.1 kcal/mol, ΔE -19.6 kcal/mol
nitrone: CN1CN/C(=N/Cc2ccccc2)O1, barrier 17.4 kcal/mol, ΔE -31.2 kcal/mol
formonitrile oxide: N=C=NCC1=CC=C[C@H]2ON=C[C@@H]12, barrier 21.2 kcal/mol, ΔE -12.4 kcal/mol
cyclopentadiene: N/C(=N/Cc1ccccc1)C1C=CC=C1, barrier 30.4 kcal/mol, ΔE -22.6 kcal/mol
methylborane: CBC1C=CCC=C1CN=C=N, barrier 38.5 kcal/mol, ΔE 0.2 kcal/mol